Calculated relative energies of isomers, kJ/mol (gas phase, no zero-point energy; best shapes found)

| isomer | energy |
|---|---|
| C[C@@H]1CO[C@@H](NP)C1=N | 0 |
| CC(CO)C(=N)CN=P | 57 ± 3 |
| CC1CON(P)CC1=N | 153 ± 3 |
| CC1CON(P)C=C1N | 161 ± 3 |
| C=C(C)C(=N)C[NH+]([O-])P | 275 ± 3 |

---

| isomer | energy |
|---|---|
| O=CC1CN1C#CF | 0 |
| OC1C=CN1C#CF | 24 ± 2 |
| C=[N+](C#CF)/C=C/[O-] | 75 ± 2 |
| FC#CN1C[C@@H]2O[C@@H]21 | 81 ± 2 |
| FC#CN1[CH-][O+]=CC1 | 161 ± 2 |

---

| isomer | energy |
|---|---|
| C#C/C(BC)=C(/C)N | 0 |
| C=C=C(BC)C(C)=N | 23 ± 2 |
| C=C/C(=B/C)C(C)=N | 57 ± 2 |

---

| isomer | energy |
|---|---|
| N=C1CCC/C1=N\CSN | 0 |
| C=CCC(=N)/C=N/CSN | 80 ± 3 |
| CC1CC(=N)/C1=N\CSN | 86 ± 3 |
| C=CCC(N)=C=NCSN | 152 ± 3 |
| C=CC/C(N)=C\[N-]C[S+]=N | 218 ± 9 |

---

| isomer | energy |
|---|---|
| CC(=O)[C@@H]1N=C(C)[C@@H]1Br | 0 |
| CC(=O)/C=N\C(C)=C\Br | 14 ± 3 |
| C=C1N[C@@H](C(C)=O)[C@H]1Br | 22 ± 3 |
| C=C1O[C@@]2(C)N[C@@H]1[C@H]2Br | 53 ± 3 |

---

| isomer | energy |
|---|---|
| CCC1CC(O)=NC1(C)C | 0 |
| CCC(C)C(C)(C)N=C=O | 6 ± 3 |
| CC[C@@H](C)[C@]1(C)CN1C=O | 121 ± 3 |